Isomers by computed energy, kcal/mol (electronic energies, gas phase; best shapes found; machine-learned potential, ±0.8 kcal/mol)

isomer,energy
C/C=C1/[C@H](CC)OC[C@@]1(C)F,0
C=C(F)/C(=C\C)C(CC)OC,21
CC[C@H](OC)C1=C(F)C[C@@H]1C,27